Calculated reactions, lowest barriers found (gas phase, electronic energies; products apart; closed-shell steps only; ±0.6 kcal/mol)

{
  "reactant": "C[C@@H](C=N)O[C@@](C)(S)Cl",
  "reactions_kcal_mol": [
    {
      "product": "CC(=S)OC(C)C=N.Cl",
      "barrier": 31.9,
      "reaction_energy": 1.9,
      "type": "loss of hydrogen chloride"
    },
    {
      "product": "CC(=S)Cl.CC(O)C=N",
      "barrier": 43.0,
      "reaction_energy": 10.1
    },
    {
      "product": "C/C=C/NS.CC(=O)Cl",
      "barrier": 63.3,
      "reaction_energy": 10.6
    },
    {
      "product": "C=CC=N.CC(O)(S)Cl",
      "barrier": 64.6,
      "reaction_energy": 13.3
    },
    {
      "product": "C=C(S)Cl.CC(O)C=N",
      "barrier": 72.6,
      "reaction_energy": 18.7
    }
  ]
}


{
  "reactant": "CO/C(N)=C1\\CCNC1",
  "reactions_kcal_mol": [
    {
      "product": "COC(=N)C1CCNC1",
      "barrier": 59.8,
      "reaction_energy": -14.6,
      "type": "[1,3] hydrogen shift"
    },
    {
      "product": "CO/C(N)=C1\\[CH-]C[NH2+]C1",
      "barrier": 72.1,
      "reaction_energy": 60.8,
      "type": "hydrogen shift"
    },
    {
      "product": "CO[C@@H](N)[C@@]12CCN1C2",
      "barrier": 95.5,
      "reaction_energy": 28.6
    }
  ]
}